Calculated barriers (gas phase, no zero-point energy; closed-shell steps only; machine-learned potential, ±0.9 kcal/mol)

CC(C)(C)CNC(=O)C(N)CC#N

| product | barrier (kcal/mol) |
|---|---|
| CC(C)(C)CNC(=O)/C=C/C#N.N | 55.4 |
| CC(C)(C)CN1C(=N)CC(N)C1=O | 81.7 |
| CC(C)(C)CNC(=O)C1CC(=N)N1 | 93.0 |